Calculated reaction energies (electronic energies, gas phase; relative to separate molecules; machine-learned potential, ±0.5 kcal/mol)

C=P.NC(=O)CS
→ CPOC(=N)CS: ΔE = -21.8 kcal/mol
→ CPO/C(N)=C/S: ΔE = -13.3 kcal/mol
→ CPSCC(N)=O: ΔE = -40.1 kcal/mol
→ N/C(=C\S)OCP: ΔE = 8.2 kcal/mol
→ CPNC(=O)CS: ΔE = -33.5 kcal/mol
→ NC(=O)CSCP: ΔE = -23.3 kcal/mol
→ N=C(CS)OCP: ΔE = -1.1 kcal/mol